Easiest calculated reactions found for OC1CN1, by partner (gas phase, electronic energies; relative to separate molecules; products apart, ions in contact; closed-shell steps only)

| partner | products | barrier (kJ/mol) | reaction energy (kJ/mol) |
|---|---|---|---|
| methylenetrimethylphosphorane | CP(C)(C)(C)N1CC1O | 45 ± 3 | -54 ± 3 |
| borane | B[C@@H]1N[C@H]1O.[H][H] | 66 ± 1 | -14 ± 1 |
| ozone | C=[NH+]C=O.[O-]OO | 93 ± 9 | -107 ± 9 |
| hydrogen fluoride | F.NCC=O | 97 ± 1 | -81 ± 1 |
| phosphaethene | CPOC1CN1 | 120 ± 2 | -147 ± 2 |
| formic acid | OC(O)N1CC1O | 154 ± 2 | -8 ± 2 |
| dimethylborane | C[BH-](C)/[O+]=C\CN | 163 ± 2 | -112 ± 2 |
| isoprene | CC(C)=CCN1CC1O | 165 ± 3 | -72 ± 3 |
| methanethiol | CSCC(N)O | 199 ± 2 | -167 ± 2 |
| vinyl alcohol | C[C@@H](O)N1C[C@@H]1O | 206 ± 2 | -100 ± 2 |
| 1-methoxybutadiene | COC/C=C\CN1CC1O | 215 ± 3 | -42 ± 3 |
| 2-methoxybutadiene | C=C(CCOC1CN1)OC | 226 ± 3 | -52 ± 3 |
| hydrazine | NNC1CN1.O | 320 ± 3 | -36 ± 2 |